Calculated relative energies of isomers, kJ/mol (gas phase, no zero-point energy; best shapes found; ±2 kJ/mol)

| isomer | energy |
|---|---|
| [O-]C1=C(Cl)OC[NH+]=C1 | 0 |
| ClC1=C2OC2NCO1 | 133 |
| C=[NH+]C1O/C1=C(/[O-])Cl | 178 |

| isomer | energy |
|---|---|
| C=C1CC(C)CNC=C1[SiH3] | 0 |
| C=C/C([SiH3])=C\N=C/C(C)C | 74 |
| C=C=C([SiH3])/C=N\CC(C)C | 137 |
| C=C1[SiH2]/C1=C\NCC(C)C | 166 |

| isomer | energy |
|---|---|
| CC(O)(C#N)NC#N | 0 |
| CNC(O)(C#N)C#N | 36 |
| CC(C#N)(C#N)NO | 140 |
| CC1(C#N)NOC1=N | 177 |

| isomer | energy |
|---|---|
| CCC1CN(C)CN1 | 0 |
| C=NC(CC)CNC | 39 |
| CC[C@H]1NC[C@@H]1NC | 71 |
| C=[NH+][C-](CC)CNC | 160 |